Loss of water, calculated reaction energy and barrier (gas phase, no zero-point energy; products apart; closed-shell steps only; from a machine-learned potential)

reaction energy, barrier in kJ/mol
C[C@]1(O)NCO[C@@H]1F → CC1=NCOC1F.O: +37 ± 2, 240 ± 2
OC(C[SiH3])C1CC1 → O.[SiH3]/C=C/C1CC1: +57 ± 2, 270 ± 2
OCCc1cccs1 → C=Cc1cccs1.O: +43 ± 2, 294 ± 2
CC(O)Cc1cccs1 → C/C=C/c1cccs1.O: +49 ± 3, 295 ± 3
CCO → C=C.O: +59 ± 1, 297 ± 1
CN(N)C(=O)C(=O)O → CN1NC(=O)C1=O.O: +118 ± 2, 301 ± 2
C#CC(O)CCl → C#C/C=C/Cl.O: +43 ± 2, 306 ± 2
CSC(C)O → C=CSC.O: +61 ± 1, 312 ± 1
C[Si](C)(C)CC(O)C(=O)O → C[Si](C)(C)CC(O)=C=O.O: +200 ± 3, 368 ± 3
CCCCO → C1CCC1.O: +72 ± 1, 429 ± 8